Calculated reactions, lowest barriers found (electronic energies, gas phase; reactants and products apart; ±3 kJ/mol)

From CC(=O)NCCl.O=CO
1. CC(O)(NCCl)OC=O; activation energy 47 kJ/mol, ΔE = +26 kJ/mol  (addition)
2. C/C(=N/CCl)OC(O)O; activation energy 205 kJ/mol, ΔE = +76 kJ/mol  (addition)

---

From C[Si](C)(C)CCl.O=CO
1. C.C[Si](C)(CCl)OC=O; activation energy 198 kJ/mol, ΔE = -107 kJ/mol
2. CCl.C[Si](C)(C)OC=O; activation energy 204 kJ/mol, ΔE = -105 kJ/mol
3. C[Si](C)(C)OC(O)CCl; activation energy 253 kJ/mol, ΔE = -113 kJ/mol

---

From C#[N+][O-].Nc1ccc(CCl)cc1
1. N=C1C=CC(CCl)=CC1/C=N\O; activation energy 71 kJ/mol, ΔE = -27 kJ/mol  (addition)
2. NC1=CC=C(CCl)[C@H]2C=NO[C@@H]12; activation energy 85 kJ/mol, ΔE = -72 kJ/mol  (cycloaddition)